Isomers, calculated energies in eV (gas phase, electronic energies; best shapes found; ±0.02 eV)

C/C=C\SCC(=O)O  0.00
CC[C@@H]1SC(=O)[C@@H]1O  0.19
C/C=C\SC(=O)CO  0.51
C/C=C\S/C(O)=C\O  1.35
C/C=C\SC1(O)CO1  1.76

CC(C)=[N+]=C(C)/C=C/Br  0.00
CC(C)(C)[N+]#C/C=C/Br  0.38
C[N+]1=C(/C=C/Br)C1(C)C  1.31

C=C(CC)c1ccc(CCO)cc1  0.00
C=CC(C)c1ccc(CCO)cc1  0.16
OCCc1ccc(C2CCC2)cc1  0.30

O=C(O)SCO  0.00
OCOC(O)=S  0.43
OC1(O)OCS1  1.13

CC(=O)OC(CO)C(C)=O  0.00
CC(=O)[C@@H]1CO[C@@](C)(O)O1  0.30
C=C(O)C(CO)OC(C)=O  0.50
CC1=C(CO)OC(C)(O)O1  0.65
C=C1O[C@@H](CO)[C@@](C)(O)O1  0.78
C=C(O)OC(CO)C(C)=O  1.17

NC1=CCC1(F)C(=O)S  0.00
NC1=C(F)C(O)(S)C=C1  0.03
NC1=C(F)C(C(O)=S)C1  0.12
NC1=C[C@@H]2[C@@]1(F)[C@]2(O)S  1.81